Isomers, calculated energies in kcal/mol (gas phase, no zero-point energy; best shapes found; ±0.5 kcal/mol)

C=C(F)/N=C\F  0
FC1=NC(F)C1  2
C=C=NC(F)F  5